Calculated barriers (gas phase, no zero-point energy; relative to separate molecules; closed-shell steps only; from a machine-learned potential)

{"reactant": "O.OB(O)C1C=CCC1", "reactions_kj_mol": [{"product": "OB(O)[C@H]1CCC[C@H]1O", "barrier": 203, "error": 3, "type": "addition"}, {"product": "OB(O)[C@H]1CCC[C@@H]1O", "barrier": 235, "error": 3, "type": "addition"}, {"product": "OB(O)[C@H]1CC[C@H](O)C1", "barrier": 242, "error": 3, "type": "addition"}]}
{"reactant": "ClCC1C=CCC1.O", "reactions_kj_mol": [{"product": "O[C@H]1CCC[C@H]1CCl", "barrier": 229, "error": 2, "type": "addition"}, {"product": "O[C@H]1CC[C@@H](CCl)C1", "barrier": 231, "error": 2, "type": "addition"}, {"product": "O[C@H]1CCC[C@@H]1CCl", "barrier": 243, "error": 2, "type": "addition"}, {"product": "O[C@H]1CC[C@H](CCl)C1", "barrier": 249, "error": 2, "type": "addition"}]}
{"reactant": "C#CCC1C=CCC1.O", "reactions_kj_mol": [{"product": "C=C(O)CC1C=CCC1", "barrier": 224, "error": 2, "type": "addition"}, {"product": "C#CC[C@H]1CCC[C@@H]1O", "barrier": 237, "error": 2, "type": "addition"}, {"product": "O/C=C/CC1C=CCC1", "barrier": 239, "error": 2, "type": "addition"}]}
{"reactant": "O.O=C(O)CC1C=CCC1", "reactions_kj_mol": [{"product": "O=C(O)C[C@H]1CC[C@@H](O)C1", "barrier": 235, "error": 2, "type": "addition"}, {"product": "O=C(O)C[C@H]1CCC[C@H]1O", "barrier": 241, "error": 2, "type": "addition"}, {"product": "O=C(O)C[C@H]1CC[C@H](O)C1", "barrier": 252, "error": 2, "type": "addition"}]}
{"reactant": "C1=CC(c2ccncc2)CC1.O", "reactions_kj_mol": [{"product": "O[C@H]1CCC[C@H]1c1ccncc1", "barrier": 261, "error": 4, "type": "addition"}, {"product": "O[C@H]1C=NC=C[C@@H]1[C@H]1C=CCC1", "barrier": 327, "error": 4, "type": "addition"}, {"product": "O[C@H]1C=NC=C[C@@H]1[C@@H]1C=CCC1", "barrier": 327, "error": 4, "type": "addition"}]}
{"reactant": "FC(F)(F)C1C=CCC1.O", "reactions_kj_mol": [{"product": "O[C@H]1CC[C@H](C(F)(F)F)C1", "barrier": 229, "error": 3, "type": "addition"}, {"product": "O[C@H]1CC[C@@H](C(F)(F)F)C1", "barrier": 233, "error": 3, "type": "addition"}, {"product": "O[C@H]1CCC[C@@H]1C(F)(F)F", "barrier": 247, "error": 3, "type": "addition"}]}